[1,3] hydrogen shift, calculated reaction energy and barrier (gas phase, electronic energies; closed-shell steps only; from a machine-learned potential)

(reaction energy, barrier; eV)
N[C@]1(S)CN[C@]1(N)Cl → N[C@]1(Cl)NC[C@]1([NH3+])[S-]: 0.67 ± 0.03, 1.35 ± 0.02
CC(=O)NC(C)(N)C#N → C/C(O)=N\C(C)(N)C#N: 0.54 ± 0.03, 1.98 ± 0.03
C/N=N\CC(N)=O → C/N=N\CC(=N)O: 0.56 ± 0.02, 2.07 ± 0.02
CC(=O)NCC(N)C#N → C/C(O)=N\CC(N)C#N: 0.60 ± 0.03, 2.13 ± 0.03
C=CC(OC)SCCN=S → C=CC(OC)SC/C=N/S: -0.80 ± 0.09, 2.30 ± 0.09
C=C(NN)C(C)(Br)NC → CNC(C)(Br)/C(C)=N\N: -0.43 ± 0.03, 2.38 ± 0.03
CCC1=C(F)C=C(N)OC1 → CCC1=C(F)C=C([NH-])[OH+]C1: 2.29 ± 0.03, 2.62 ± 0.03
C=C/N=C(/C)C(=C=O)CBC → C=CNC(=C)C(=C=O)CBC: 0.14 ± 0.03, 2.70 ± 0.03
C=C(C[SiH3])C(=S)C=N → C=C(C[SiH3])C(S)=C=N: 0.30 ± 0.02, 2.72 ± 0.09
CC(C(=O)O)C(=O)CC=O → C/C(C(=O)O)=C(/O)CC=O: -0.09 ± 0.02, 2.77 ± 0.02
C/N=N/CCCl → CN/N=C/CCl: -0.02 ± 0.02, 2.77 ± 0.02
N#CC(N)(S)CC(N)=O → N#CC(N)(S)/C=C(\N)O: 1.02 ± 0.03, 2.78 ± 0.03
O=C1C/C(=N\Br)[SiH2]S1 → OC1=C/C(=N\Br)[SiH2]S1: 0.40 ± 0.02, 2.86 ± 0.03
C/N=N/Cc1ccco1 → CN/N=C\c1ccco1: -0.15 ± 0.03, 2.90 ± 0.03
CC1=NCB/C1=C(\C)Cl → C=C1NCB/C1=C(\C)Cl: 0.32 ± 0.03, 2.92 ± 0.03
C/C=C(\N)C(C)=N → C=C(N)/C(N)=C/C: 0.31 ± 0.02, 2.95 ± 0.02
CN(C)C(N)(C#N)CS → CN(C)C([NH3+])(C#N)[CH-]S: 2.82 ± 0.03, 2.99 ± 0.03
CC(=O)CCC(N)C#N → C=C(O)CCC(N)C#N: 0.50 ± 0.03, 3.00 ± 0.03
C/N=N/CCC(C)=O → C/N=N/C/C=C(/C)O: 0.29 ± 0.02, 3.04 ± 0.02
CC(=O)CC(N)(C#N)C(F)F → C=C(O)CC(N)(C#N)C(F)F: 0.53 ± 0.03, 3.04 ± 0.03
CC(=O)NC(C)(N)C#N → C=C(O)NC(C)(N)C#N: 1.04 ± 0.03, 3.09 ± 0.03
CC(=O)CC(N)(C#N)CCF → C=C(O)CC(N)(C#N)CCF: 0.54 ± 0.03, 3.14 ± 0.03
C=C1CCC(C=O)S1 → C=C1CC/C(=C\O)S1: 0.36 ± 0.02, 3.15 ± 0.03
CC1C(=O)C=C(O)N1C → Cc1c(O)cc(O)n1C: 0.44 ± 0.03, 3.18 ± 0.03
C=CC/C(=C(\C)F)C(C)C → C/C=C/C(=C(\C)F)C(C)C: -0.17 ± 0.03, 3.42 ± 0.03